Easiest computed reactions found for N=CC1CCC1, by partner (gas phase, no zero-point energy; reactants and products apart; closed-shell steps only; machine-learned potential)

| partner | products | barrier (kcal/mol) | reaction energy (kcal/mol) |
|---|---|---|---|
| formonitrile oxide | C#N.N=CC1CCOC1 | 90 ± 2 | -60 ± 1 |
| vinyl alcohol | NC(CC=O)C1CCC1 | 13 ± 1 | -27 ± 1 |
| nitrone | CN1CNC(C2CCC2)O1 | 9 ± 1 | -25 ± 1 |
| methylamine | CNC(N)C1CCC1 | 40 ± 1 | -17 ± 1 |
| formic acid | NC(OC=O)C1CCC1 | 6 ± 1 | -16 ± 1 |
| ammonia | NC(N)C1CCC1 | 46 ± 1 | -12 ± 1 |
| 1,3-butadiene | C1=CCC(C2CCC2)NC1 | 26 ± 1 | -31 ± 1 |
| phosphaethene | CPNC=C1CCC1 | 16 ± 1 | -31 ± 1 |
| water | NC(O)C1CCC1 | 41 ± 1 | -13 ± 1 |
| borane | N=CC1BCCC1.[H][H] | 37 ± 1 | -29 ± 1 |